[R]C=CN(C)C with hydroxylamine (addition): computed barriers against R (gas phase, electronic energies; relative to separate molecules; closed-shell steps only; lowest routes found; from a machine-learned potential, ±0.03 eV)

R = 2-furyl: CN(C)/C=C/c1ccco1.NO → CN(C)C(Cc1ccco1)NO

barrier, reaction energy (eV)
methoxycarbonyl: 1.70, -0.54
trimethylsilyl: 1.95, -0.64
propynyl: 2.07, -0.66
isopropyl: 2.08, -0.72
carboxymethyl: 2.08, -0.84
aminomethyl: 2.10, -0.80
2-furyl: 2.12, -0.57
bromo: 2.13, -0.84